[1,2] hydrogen shift, calculated barrier and reaction energy (gas phase, no zero-point energy; closed-shell steps only; from a machine-learned potential)

barrier, reaction energy in eV
C/C(=N/O)C1CCC1>>C/C(=[NH+]/[O-])C1CCC1  2.39 ± 0.02  0.45 ± 0.02
C=C1N=NC[C@](C)(CC)[C@H]1N>>C=C1[N-][NH+]=C[C@](C)(CC)[C@H]1N  2.49 ± 0.03  0.30 ± 0.03
C/N=N\CC1CCC1>>C=[NH+][N-]CC1CCC1  2.63 ± 0.02  0.42 ± 0.02
CC(CN)/C(F)=C/O>>C[C@H](CN)[C@@H](F)[C]O  2.77 ± 0.02  1.83 ± 0.02
C/C(Br)=C/O>>CC(Br)[C]O  2.77 ± 0.02  1.81 ± 0.02
CCCCN(C)N>>[CH2-][NH+](N)CCCC  3.52 ± 0.02  2.51 ± 0.02